Calculated reaction energies (gas phase, no zero-point energy; products apart; closed-shell steps only; ±3 kJ/mol)

{"reactant": "N[C@]1(F)CO[C@H]([SiH3])C1=O", "reactions_kj_mol": [{"product": "F.NC1=COC([SiH3])C1=O", "reaction_energy": 14, "type": "loss of hydrogen fluoride"}, {"product": "F.N=C1COC([SiH3])C1=O", "reaction_energy": 60, "type": "loss of hydrogen fluoride"}, {"product": "NC1(F)CO[SiH2]CC1=O", "reaction_energy": -199}, {"product": "NC1(F)COC([SiH3])=C1O", "reaction_energy": 23, "type": "[1,3] hydrogen shift"}, {"product": "N=C(F)COC([SiH3])C=O", "reaction_energy": 64}, {"product": "COC([SiH3])C(=O)C(=N)F", "reaction_energy": 63}]}

---

{"reactant": "C=CCC/C(CO)=N\\C", "reactions_kj_mol": [{"product": "C=NC1(CO)CCCC1", "reaction_energy": -53}]}